Calculated reaction path (gas phase, electronic energies; ±1.3 kcal/mol)

C=C(C)C(=O)N(C)O → CC(C)=C([O-])[N+](C)=O ([1,5] hydrogen shift)

Start (Å)
C 1.9 -0.6 0.2
C 1.1 0.2 -0.5
C 1.5 1.2 -1.5
C -0.4 -0.0 -0.5
O -1.1 0.1 -1.5
N -1.0 -0.4 0.7
C -2.5 -0.6 0.8
O -0.4 -0.5 1.9
H 1.6 -1.4 0.9
H 3.0 -0.5 0.1
H 1.1 2.2 -1.2
H 2.6 1.3 -1.5
H 1.2 0.9 -2.5
H -2.7 -1.5 1.4
H -2.9 0.2 1.3
H -2.9 -0.7 -0.2
H -0.4 0.4 2.2

Saddle point (Å), 38.3 kcal/mol above the start
C 1.7 -0.4 0.6
C 0.9 -0.1 -0.5
C 1.3 0.9 -1.5
C -0.5 -0.5 -0.6
O -1.2 -0.4 -1.6
N -1.1 -0.6 0.7
C -2.4 -0.1 0.9
O -0.4 -0.9 1.7
H 1.8 -1.4 0.9
H 2.6 0.2 0.7
H 0.6 1.8 -1.6
H 2.3 1.3 -1.4
H 1.3 0.4 -2.5
H -3.0 -0.9 1.3
H -2.4 0.7 1.7
H -2.8 0.3 -0.0
H 0.9 -0.3 1.5

Product (Å), +25.9 kcal/mol from the start
C 1.8 -0.1 0.7
C 0.9 0.2 -0.4
C 1.4 0.5 -1.7
C -0.6 0.1 -0.4
O -1.3 0.2 -1.3
N -1.2 -0.2 0.9
C -2.6 -0.3 0.9
O -0.6 -0.5 1.9
H 1.6 -1.1 1.2
H 2.8 0.1 0.4
H 0.8 1.2 -2.2
H 2.4 1.0 -1.6
H 1.5 -0.3 -2.4
H -2.9 -1.1 0.2
H -2.9 -0.5 1.9
H -3.0 0.6 0.4
H 1.6 0.6 1.6

Bond lengths, start to saddle to product (Å; atoms in order): O8–H17 0.96, 1.40, 2.42; C1–H17 3.25, 1.26, 1.09